Computed reactant, transition state and product (electronic energies, gas phase; ±0.6 kcal/mol)

C[C@@]1(Cl)C[C@H]([SiH3])[C@@H]1N → CC1=C[C@H]([SiH3])[C@@H]1N.Cl (loss of hydrogen chloride)

20
reactant, positions in Å
C 0.3 -2.3 -0.8
C -0.2 -1.0 -0.3
Cl -1.9 -0.8 -1.0
C -0.2 -0.7 1.2
C 0.4 0.7 0.9
Si -0.7 2.2 1.2
C 0.7 0.3 -0.6
N 0.4 1.2 -1.6
H 0.4 -2.3 -1.9
H -0.3 -3.2 -0.5
H 1.3 -2.5 -0.4
H -1.2 -0.8 1.7
H 0.5 -1.4 1.7
H 1.3 0.9 1.5
H -1.9 2.1 0.3
H -1.2 2.1 2.6
H 0.0 3.4 1.0
H 1.7 -0.1 -0.7
H -0.6 1.3 -1.7
H 0.8 0.9 -2.5

20
transition state, 52.7 kcal/mol above the reactant
C 0.3 -2.4 -0.9
C 0.3 -1.1 -0.2
Cl -2.4 -0.6 -0.7
C 0.0 -0.7 1.2
C 0.5 0.7 1.0
Si -0.6 2.2 1.3
C 0.8 0.3 -0.5
N 0.2 1.1 -1.6
H 0.0 -2.2 -2.0
H -0.5 -3.0 -0.5
H 1.3 -2.8 -0.8
H -1.1 -0.7 0.8
H 0.1 -1.4 2.0
H 1.4 0.9 1.5
H -1.8 2.2 0.4
H -1.1 2.1 2.7
H 0.2 3.4 1.1
H 1.8 0.2 -0.7
H -0.8 0.9 -1.7
H 0.7 0.9 -2.5

20
product, 18.9 kcal/mol relative to the reactant
C 0.2 -2.3 -0.9
C 0.4 -1.1 -0.1
Cl -3.1 -0.8 -0.7
C 0.1 -0.7 1.2
C 0.7 0.7 1.1
Si -0.5 2.1 1.3
C 1.0 0.3 -0.4
N 0.5 1.1 -1.5
H -0.3 -2.1 -1.8
H -0.3 -3.1 -0.4
H 1.2 -2.7 -1.2
H -2.0 -0.8 -0.0
H -0.3 -1.2 2.0
H 1.6 0.9 1.7
H -1.7 1.9 0.4
H -1.0 2.1 2.7
H 0.1 3.4 1.0
H 2.1 0.2 -0.6
H -0.5 1.0 -1.5
H 0.9 0.9 -2.4

Changing bonds at start, saddle and product (Å; atoms numbered as listed): C2-Cl3 1.80, 2.75, 3.55; C4-H12 1.09, 1.19, 2.43; Cl3-H12 2.77, 1.97, 1.29